Calculated start, saddle point and product (gas phase, no zero-point energy; from a machine-learned potential, ±0.7 kcal/mol)

CC[C@H]1CSS[C@]1(N)OSBr → CCC1CSSC1=N.OSBr

21
reactant, positions in Å
C 0.323 -1.143 -2.191
C -0.671 -1.068 -1.040
C -0.602 0.240 -0.247
C -1.936 0.621 0.381
S -2.269 -0.509 1.771
S -0.258 -0.890 2.205
C 0.403 0.192 0.906
N 1.696 -0.262 0.551
O 0.400 1.605 1.393
S 1.344 1.934 2.660
Br 3.243 2.615 1.756
H 0.197 -0.300 -2.871
H 0.170 -2.056 -2.766
H 1.348 -1.146 -1.830
H -0.526 -1.909 -0.361
H -1.683 -1.159 -1.438
H -0.292 1.058 -0.907
H -2.755 0.495 -0.325
H -1.921 1.642 0.752
H 2.123 0.383 -0.101
H 2.299 -0.325 1.363

21
transition state, 20.1 kcal/mol above the reactant
C 0.421 -1.188 -2.021
C -0.798 -1.111 -1.114
C -0.715 0.021 -0.076
C -1.997 0.206 0.720
S -2.150 -1.216 1.846
S -0.139 -1.117 2.350
C 0.353 -0.277 0.935
N 1.578 0.097 0.772
O 0.565 2.603 0.456
S 1.513 3.009 1.594
Br 3.701 2.488 0.881
H 0.593 -0.238 -2.527
H 0.277 -1.952 -2.783
H 1.323 -1.444 -1.467
H -0.963 -2.065 -0.610
H -1.689 -0.915 -1.713
H -0.449 0.970 -0.547
H -2.878 0.192 0.081
H -1.963 1.128 1.299
H 1.761 0.844 0.103
H 2.293 -0.020 1.477

21
product, -2.9 kcal/mol relative to the reactant
C 0.202 -0.838 -1.878
C -0.998 -0.957 -0.949
C -0.942 -0.004 0.254
C -2.229 -0.018 1.068
S -2.295 -1.597 1.965
S -0.300 -1.440 2.514
C 0.186 -0.382 1.185
N 1.372 0.059 1.031
O 1.966 1.935 -0.827
S 2.681 3.133 -0.018
Br 4.796 2.514 0.090
H 0.321 0.181 -2.242
H 0.075 -1.494 -2.737
H 1.126 -1.120 -1.377
H -1.101 -1.981 -0.588
H -1.912 -0.726 -1.499
H -0.742 1.010 -0.102
H -3.114 0.021 0.433
H -2.257 0.797 1.789
H 1.762 1.213 -0.170
H 2.037 -0.288 1.718

Changing bonds at start, saddle and product (Å; atoms numbered as listed): C7–O9 1.49, 2.93, 3.55; N8–H20 1.01, 1.02, 1.71; O9–H20 2.59, 2.16, 1.00


C[C@@H]1CCCC[C@@]1(N)C=O → C=CCCC(C)/C(N)=C\O

25
reactant, positions in Å
C -0.398 1.928 -0.794
C 0.116 1.051 0.343
C 1.571 0.624 0.113
C 1.714 -0.400 -1.010
C 0.846 -1.622 -0.735
C -0.612 -1.217 -0.536
C -0.761 -0.186 0.576
N -2.176 0.194 0.668
C -0.430 -0.852 1.907
O 0.207 -0.367 2.808
H -0.425 1.395 -1.744
H 0.261 2.788 -0.916
H -1.404 2.289 -0.595
H 0.089 1.637 1.266
H 1.969 0.198 1.035
H 2.165 1.512 -0.109
H 2.759 -0.696 -1.108
H 1.421 0.042 -1.965
H 0.921 -2.344 -1.548
H 1.211 -2.126 0.165
H -1.224 -2.091 -0.291
H -1.021 -0.793 -1.454
H -2.758 -0.626 0.802
H -2.330 0.809 1.459
H -0.919 -1.841 2.034

25
transition state, 66.6 kcal/mol above the reactant
C -0.492 1.881 -0.802
C 0.038 1.082 0.393
C 1.516 0.713 0.162
C 1.780 -0.327 -0.938
C 0.979 -1.587 -0.685
C -0.409 -1.458 -0.783
C -0.888 -0.062 0.816
N -2.267 0.210 0.631
C -0.532 -1.076 1.694
O 0.687 -1.491 1.834
H -0.506 1.298 -1.720
H 0.165 2.735 -0.968
H -1.497 2.265 -0.644
H 0.028 1.766 1.252
H 1.944 0.355 1.096
H 2.033 1.639 -0.096
H 2.848 -0.546 -0.951
H 1.537 0.094 -1.918
H 1.422 -2.559 -0.871
H 1.023 -1.693 0.704
H -1.041 -2.327 -0.638
H -0.886 -0.658 -1.329
H -2.847 -0.416 1.171
H -2.504 1.164 0.863
H -1.340 -1.696 2.095

25
product, 36.3 kcal/mol relative to the reactant
C -0.991 0.975 -0.970
C -0.214 1.091 0.346
C 1.277 0.642 0.298
C 1.800 -0.000 -0.998
C 1.514 -1.465 -1.117
C 0.777 -2.034 -2.072
C -1.016 0.479 1.470
N -1.890 1.408 2.100
C -1.069 -0.817 1.800
O -0.459 -1.864 1.159
H -1.072 -0.058 -1.304
H -0.525 1.555 -1.767
H -1.998 1.360 -0.817
H -0.198 2.159 0.579
H 1.474 -0.037 1.129
H 1.885 1.527 0.484
H 2.885 0.126 -1.008
H 1.418 0.523 -1.875
H 1.953 -2.097 -0.351
H -0.208 -1.616 0.264
H 0.621 -3.104 -2.100
H 0.318 -1.443 -2.855
H -2.459 0.973 2.812
H -1.380 2.177 2.516
H -1.650 -1.154 2.648

Bond lengths, start to saddle to product (Å; atoms in order): C5–H20 1.09, 1.39, 2.21; C6–C7 1.52, 2.18, 4.70; O10–H20 3.33, 1.20, 0.96